[R]NC(=O)NC#N ([1,3] hydrogen shift): calculated barriers for 5 substituents R (gas phase, no zero-point energy; lowest routes found; machine-learned potential)

R = 4-cyanophenyl: N#CNC(=O)Nc1ccc(C#N)cc1 → N#C/N=C(\[O-])[NH2+]c1ccc(C#N)cc1

barrier, kJ/mol
N#CNC(=O)NCN → N#C/N=C(\[O-])[NH2+]CN: 184 ± 2
N#CNC(N)=O → N#C/N=C(/[NH3+])[O-]: 202 ± 2
N#CNC(=O)Nc1ccc(C(F)(F)F)cc1 → N#C/N=C(\[O-])[NH2+]c1ccc(C(F)(F)F)cc1: 208 ± 5
N#CNC(=O)Nc1ccc(C#N)cc1 → N#C/N=C(\[O-])[NH2+]c1ccc(C#N)cc1: 211 ± 4
N#CNC(=O)Nc1ccco1 → N#C/N=C(\[O-])[NH2+]c1ccco1: 212 ± 3